Computed reactions, easiest found (gas phase, no zero-point energy; reactants and products apart; machine-learned potential)

From C#CCC(O)CC(C)(C)C
1. C=C=C.CC(C)(C)CC=O; barrier 45.7 ± 0.4 kcal/mol; ΔE 14.9 ± 0.4 kcal/mol
2. C=C1CC(CC(C)(C)C)O1; barrier 78.7 ± 0.5 kcal/mol; ΔE -8.7 ± 0.4 kcal/mol
3. C=C1CC1(O)CC(C)(C)C; barrier 78.7 ± 2.0 kcal/mol; ΔE 7.2 ± 0.4 kcal/mol
4. C#CC.CC(C)(C)CC=O; barrier 89.0 ± 0.4 kcal/mol; ΔE 13.5 ± 0.4 kcal/mol
5. C#CCC=O.CC(C)(C)C; barrier 91.5 ± 0.4 kcal/mol; ΔE 15.0 ± 0.4 kcal/mol


From C1=CCC=C1.C=C=CC(C)(C)C
1. CC(C)(C)/C=C1\C[C@H]2C=C[C@@H]1C2; barrier 19.7 ± 0.5 kcal/mol; ΔE -37.1 ± 0.5 kcal/mol
2. C=C1[C@H]2C=C[C@H](C2)[C@H]1C(C)(C)C; barrier 23.5 ± 0.5 kcal/mol; ΔE -34.9 ± 0.5 kcal/mol